[4+2] cycloaddition, calculated reaction energy and barrier (electronic energies, gas phase; relative to separate molecules; from a machine-learned potential, ±0.8 kcal/mol)

reaction energy, barrier in kcal/mol
- C=CSF.Cc1csc(N)c1 → CC1=C[C@@]2(N)C[C@@H](SF)[C@@H]1S2: -10.0, 23.8
- C=C=C=CC=O.O=C(F)C1=CNO1 → O=C[C@@H]1C#CC[C@@]2(C(=O)F)ON[C@@H]12: -11.4, 32.7
- N#CC(N)=S.NC1=CCC1P → NC1=C=N[C@@H]2C[C@@H](P)[C@]2(N)S1: 18.4, 38.2
- C/C=C/F.C=C/C=C/NC → CN[C@@H]1C=CC[C@H](F)[C@H]1C: -39.5, 26.1
- C=C1[C@@H]2C(=S)[C@H]12.O=CC1=CNC1 → S=C1[C@@H]2[C@H]1[C@@]21COC=C2CN[C@@H]21: -26.4, 27.5
- C=C=O.PC1=NCC=C1 → C=C1OC2C=C(P)N1C2: 4.6, 29.3